Isomers, calculated energies in kcal/mol (gas phase, electronic energies; best shapes found; machine-learned potential, ±0.5 kcal/mol)

CC1=N/C(=C/O)C1 < C=C1CC(CO)=N1 < CC(=N)CC#CO < CC1=NC(CO)=C1
0, 5, 12, 33